Easiest reactions found, calculated (gas phase, no zero-point energy; reactants and products apart; closed-shell steps only)

C=C(F)/C=C(\CC)CSC
→ C=C(F)C1C(CC)C[S+]1[CH2-]: energy change +45 ± 1 kcal/mol, Ea = 62 ± 2 kcal/mol
→ C=C(/C=C(/F)CC)CSC: energy change +1 ± 1 kcal/mol, Ea = 74 ± 1 kcal/mol
→ C=C=C=C(CC)CSC.F: energy change +34 ± 1 kcal/mol, Ea = 85 ± 1 kcal/mol

C1=NC[C@@H]2C[C@@H]2N1
→ C=C1CCN=CN1: energy change -14 ± 1 kcal/mol, Ea = 70 ± 2 kcal/mol

CC(O)(C#CCO)CN
→ C=N.CC(O)=C=CCO: energy change +23 ± 1 kcal/mol, Ea = 54 ± 1 kcal/mol
→ CC(=C=C(O)CO)CN: energy change 0 ± 1 kcal/mol, Ea = 66 ± 1 kcal/mol
→ C=C(C#CCO)CN.O: energy change +15 ± 1 kcal/mol, Ea = 73 ± 1 kcal/mol
→ C/C(C#CCO)=C\N.O: energy change +8 ± 1 kcal/mol, Ea = 75 ± 1 kcal/mol
→ CC1(O)C=C(CO)NC1: energy change -29 ± 1 kcal/mol, Ea = 78 ± 1 kcal/mol
→ C#CCO.CC(=O)CN: energy change +15 ± 1 kcal/mol, Ea = 80 ± 1 kcal/mol
→ CC(O)(/C=C1\CO1)CN: energy change +7 ± 1 kcal/mol, Ea = 83 ± 1 kcal/mol
→ CC(=O)C#CCO.CN: energy change +17 ± 1 kcal/mol, Ea = 98 ± 1 kcal/mol

C=C(C)C(=C)C.O=NC#CCO
→ C=C(C)[C@@]1(C)C[C@]1(C#[N+][O-])CO: energy change -48 ± 1 kcal/mol, Ea = 13 ± 1 kcal/mol
→ CC1=C(C)CC(N=O)=C(CO)C1: energy change -75 ± 1 kcal/mol, Ea = 15 ± 1 kcal/mol
→ C=C(C)C(=C)C/C(=C/CO)N=O: energy change -50 ± 1 kcal/mol, Ea = 23 ± 1 kcal/mol

O=C1CCC2C=C1CNS2
→ [O-]C1=C(C[NH+]=S)C=CCC1: energy change -8 ± 2 kcal/mol, Ea = 4 ± 1 kcal/mol
→ O=C=C1CC[C@@H]2SNC[C@H]12: energy change -31 ± 1 kcal/mol, Ea = 49 ± 1 kcal/mol
→ [O-]C1=C2CN=[S+]C(CC1)C2: energy change +12 ± 2 kcal/mol, Ea = 62 ± 2 kcal/mol

C=CC1(NP)CCCN1C
→ C/C=C1\CCCN1C.N=P: energy change +16 ± 1 kcal/mol, Ea = 38 ± 1 kcal/mol
→ C=CC1([N-]P)CCC[NH+]1C: energy change +35 ± 1 kcal/mol, Ea = 42 ± 1 kcal/mol
→ C/C=C(\CC/C=N\C)NP: energy change +4 ± 1 kcal/mol, Ea = 63 ± 1 kcal/mol
→ C=[C-]C1(NP)CCC[NH+]1C: energy change +60 ± 1 kcal/mol, Ea = 65 ± 1 kcal/mol
→ CN1CCCC12CC[PH2]=N2: energy change 0 ± 1 kcal/mol, Ea = 74 ± 1 kcal/mol
→ C[C@@H]1N(P)[C@]12CCCN2C: energy change +12 ± 1 kcal/mol, Ea = 81 ± 1 kcal/mol

C=C[C@@H]1C(C)=C1[C@H](C)S
→ C=C=C(/C=C/C)C(C)S: energy change -17 ± 1 kcal/mol, Ea = 46 ± 1 kcal/mol
→ C/C=C/C(C)=C=C(C)S: energy change -21 ± 1 kcal/mol, Ea = 47 ± 1 kcal/mol
→ C/C(S)=C1\[C@@H]2[C@H](C)[C@@]12C: energy change -1 ± 1 kcal/mol, Ea = 52 ± 1 kcal/mol
→ C=CC1=C(C)C/1=C/C.S: energy change +21 ± 1 kcal/mol, Ea = 57 ± 2 kcal/mol

C1=NN=C2CC2C1
→ C=C1N=N[C@@H]2C[C@H]12: energy change -20 ± 1 kcal/mol, Ea = 20 ± 1 kcal/mol
→ C1=C2N=NCCC12: energy change +24 ± 1 kcal/mol, Ea = 61 ± 1 kcal/mol
→ C1CC2=C(C2)N=N1: energy change +30 ± 1 kcal/mol, Ea = 69 ± 1 kcal/mol
→ C1N=N[C@@]23C[C@@H]2[C@H]13: energy change +6 ± 1 kcal/mol, Ea = 69 ± 1 kcal/mol

OC1=C(S)C(=S)CCC1
→ O[C@@]12CCC[C@]1(S)C2=S: energy change +38 ± 1 kcal/mol, Ea = 39 ± 1 kcal/mol
→ O=C1CCCC(S)=C1S: energy change -3 ± 1 kcal/mol, Ea = 62 ± 1 kcal/mol

C[C@@H]1O[C@H](Cl)O[C@H](S)[C@H]1O
→ C[C@H](O[C@@H](O)Cl)[C@H](O)C=S: energy change +8 ± 1 kcal/mol, Ea = 45 ± 1 kcal/mol
→ C=C[C@H](O)[C@@H](S)O[C@H](O)Cl: energy change +12 ± 1 kcal/mol, Ea = 71 ± 1 kcal/mol
→ C[C@H]1C=C(S)O[C@@H](Cl)O1.O: energy change +10 ± 1 kcal/mol, Ea = 80 ± 1 kcal/mol
→ CC1=C[C@@H](S)O[C@@H](Cl)O1.O: energy change +8 ± 1 kcal/mol, Ea = 83 ± 1 kcal/mol
→ C/C=C(\O)[C@@H](S)O[C@H](O)Cl: energy change +7 ± 1 kcal/mol, Ea = 84 ± 1 kcal/mol
→ C[C@@H](C=O)O[C@H](Cl)OCS: energy change +13 ± 1 kcal/mol, Ea = 95 ± 1 kcal/mol

CC(C)=C1OCN1C
→ C=[N+](C)C([O-])=C(C)C: energy change +10 ± 1 kcal/mol, Ea = 32 ± 1 kcal/mol
→ C=O.CN=C=C(C)C: energy change +15 ± 1 kcal/mol, Ea = 46 ± 1 kcal/mol
→ CC(C)C1=[N+](C)[CH-]O1: energy change +29 ± 1 kcal/mol, Ea = 76 ± 1 kcal/mol

CC(Cl)C(=O)CC#N
→ C=CC(=O)CC#N.Cl: energy change +18 ± 1 kcal/mol, Ea = 60 ± 1 kcal/mol
→ CC(Cl)/C(O)=C\C#N: energy change +4 ± 1 kcal/mol, Ea = 65 ± 1 kcal/mol
→ CC(Cl)/C(O)=C/C#N: energy change +3 ± 1 kcal/mol, Ea = 66 ± 1 kcal/mol
→ C/C(Cl)=C(\O)CC#N: energy change +9 ± 1 kcal/mol, Ea = 72 ± 1 kcal/mol
→ N#CCC(=O)CCCl: energy change 0 ± 1 kcal/mol, Ea = 77 ± 1 kcal/mol
→ C=C=N.CC(Cl)=C=O: energy change +59 ± 1 kcal/mol, Ea = 81 ± 1 kcal/mol
→ CC(Cl)C(=O)C=C=N: energy change +19 ± 1 kcal/mol, Ea = 82 ± 1 kcal/mol
→ N=C1CC(=O)C(Cl)C1: energy change +2 ± 1 kcal/mol, Ea = 96 ± 1 kcal/mol